Computed reactions and their energies (gas phase, electronic energies; relative to separate molecules; closed-shell steps only; ±2 kcal/mol)

O=BCN=[C:2]=[O:1].O=[C:3](F)[C:4](=O)CCN=S → O=BC/N=[C:2](/[O:1][C:4](=O)CCN=S)[C:3](=O)F (two become one): broken C3-C4; formed O1-C4, C2-C3; energy change -7.5 kcal/mol